Lowest calculated barriers found (gas phase, no zero-point energy; relative to separate molecules; ±0.9 kcal/mol)

reactant: C=CC1=CC1N.CCc1ccco1
product: CC[C@@]12C=C[C@@H](C[C@@H]1C1=C[C@H]1N)O2
reaction energy: -10.7 kcal/mol
barrier: 23.2 kcal/mol